Lowest calculated barriers found (gas phase, electronic energies; reactants and products apart; ±0.8 kcal/mol)

{"reactant": "CCCC(C)(ON)OC(C)=O", "reactions_kcal_mol": [{"product": "C=C(CCC)ON.CC(=O)O", "reaction_energy": 17, "barrier": 35, "type": "loss of acetic acid"}, {"product": "C=C=O.CCCC(C)(O)ON", "reaction_energy": 34, "barrier": 75, "type": "loss of ketene"}, {"product": "CCCC(O)(CC(C)=O)ON", "reaction_energy": 7, "barrier": 117}]}
{"reactant": "OCO/N=N/C#CF", "reactions_kcal_mol": [{"product": "C=O.O=NNC#CF", "reaction_energy": 17, "barrier": 29, "type": "loss of formaldehyde"}]}
{"reactant": "C=NC(=O)NBr.N=C1CNSC1", "reactions_kcal_mol": [{"product": "O=C(NBr)NCNC1=CNSC1", "reaction_energy": -22, "barrier": 26, "type": "addition"}, {"product": "BrNC1=NCC2(CNSC2)NO1", "reaction_energy": 15, "barrier": 45, "type": "[4+2] cycloaddition"}, {"product": "N=C1CNSC1C/N=C(\\O)NBr", "reaction_energy": -19, "barrier": 45, "type": "addition"}, {"product": "C/N=C(/NBr)OC1NSCC1=N", "reaction_energy": -1, "barrier": 67, "type": "addition"}]}